Easiest calculated reactions found for CSCC(N)=O, by partner (gas phase, electronic energies; reactants and products apart; ±0.6 kcal/mol)

| partner | products | barrier (kcal/mol) | reaction energy (kcal/mol) |
|---|---|---|---|
| formonitrile oxide | CSCC(=N)O/C=N\O | 14.4 | -7.3 |
| nitrone | CSCC1(N)OCN(C)O1 | 19.8 | -4.9 |
| hydrogen sulfide | CSCC(=O)S.N | 33.7 | +8.1 |
| ethanol | CCOC(N)(O)CSC | 38.9 | +1.2 |
| isoprene | C=CC(C)(C)OC(=N)CSC | 41.6 | +1.2 |
| methyl vinyl ether | COC(C)OC(=N)CSC | 41.6 | -5.8 |
| phosphine | CSCC(N)(O)P | 51.8 | +5.3 |